Addition, calculated (gas phase, electronic energies; relative to separate molecules; closed-shell steps only; from a machine-learned potential)

barrier, reaction energy in eV
- CC1CC=C1F.CNOC(O)=S → CNOC(=O)S[C@]1(F)CC[C@H]1C: 1.04 ± 0.04, -1.47 ± 0.04
- C=CC=N.C=CO → N=CCCCC=O: 1.21 ± 0.02, -1.34 ± 0.02
- C=P.N=Cc1ccncc1 → CPC1C=NC=CC1=C=N: 1.57 ± 0.03, 0.25 ± 0.03
- C=C(C)C=N.O=CO → CC(C=N)COC=O: 1.79 ± 0.02, -0.43 ± 0.02
- C#N.N#CC=N → N#C/C=N\C=N: 2.20 ± 0.02, -0.33 ± 0.02
- CC(O)(Br)CO.CC(S)=C=C=O → C/C(S)=C(/C=O)[C@H](O)[C@](C)(O)Br: 2.77 ± 0.09, -1.43 ± 0.04